Calculated reaction energies (gas phase, electronic energies; reactants and products apart; from a machine-learned potential)

CC(=S)CCF.NC1(CO)CN1
→ C[C@](S)(CCF)OC[C@]1(N)CN1: energy change -12.2 ± 0.8 kcal/mol

C[BH2-][O+]1CC1
→ CBOCC: energy change -67.4 ± 0.3 kcal/mol
→ C=C.CBO: energy change -50.9 ± 0.4 kcal/mol
→ BOCCC: energy change -55.3 ± 0.3 kcal/mol

C=CC(=C)C.CN(C)/C=C/CCl
→ CC1=CC[C@H](CCl)[C@@H](N(C)C)C1: energy change -38.2 ± 0.8 kcal/mol

C[C@H](O)[C@]1(Br)C=N1
→ [C-]#[N+][C@H](Br)[C@H](C)O: energy change -16.2 ± 0.5 kcal/mol
→ C[C@@H](Br)[C@@]1(O)C=N1: energy change -4.6 ± 0.5 kcal/mol
→ BrC1=NC1.CC=O: energy change 18.8 ± 0.5 kcal/mol
→ C[C@@H]1O[C@@H]2N[C@@]21Br: energy change 7.4 ± 0.5 kcal/mol
→ BrC1=CN1.CC=O: energy change 54.8 ± 0.6 kcal/mol
→ C=CC1(Br)C=N1.O: energy change 16.6 ± 0.5 kcal/mol

C1=CCC=C1.ClC/C=C/c1ccco1
→ ClC[C@H]1[C@H](c2ccco2)[C@H]2C=C[C@@H]1C2: energy change -26.1 ± 1.0 kcal/mol
→ ClC/C=C/[C@]12C=C[C@H](O1)[C@@H]1C=CC[C@@H]12: energy change -7.1 ± 1.0 kcal/mol
→ ClCC(Cc1ccco1)C1C=CC=C1: energy change -20.8 ± 1.0 kcal/mol

C/C=C/CCl.C=CC(=C)OC
→ COC1=CC[C@H](CCl)[C@@H](C)C1: energy change -39.5 ± 0.8 kcal/mol